[1,3] hydrogen shift, calculated (gas phase, no zero-point energy; closed-shell steps only; ±0.6 kcal/mol)

barrier in kcal/mol
Cc1c(N)c[nH]c1F>>CC1=C(F)NCC1=N  71.8
BCC(O)C(C)=O>>[BH3-]CC(=[OH+])C(C)=O  17.8
CCN(C)/N=C/N>>CC[NH+](C)/N=[C-]/N  48.1
O=C1CNN(F)NC1=S>>O=C1CNN(F)N=C1S  39.4
OC1=C2CC2=CNC1>>O=C1CNC=C2CC12  49.8
C=CN(C)C(O)=C=CO>>C=CN(C)C(=O)/C=C/O  29.6
CC(=O)CN(C)C(C)(O)O>>C=C(O)CN(C)C(C)(O)O  72.9
S=C1CCC(Cl)(Cl)O1>>SC1=CCC(Cl)(Cl)O1  64.9